Calculated reactions, lowest barriers found (gas phase, no zero-point energy; reactants and products apart; closed-shell steps only; from a machine-learned potential)

{"reactant": "O/C=N/C1CN1", "reactions_kj_mol": [{"product": "O=CNC1CN1", "barrier": 160, "reaction_energy": -41, "error": 2, "type": "[1,3] hydrogen shift"}, {"product": "C=[NH+][CH-]/N=C/O", "barrier": 171, "reaction_energy": 77, "error": 2, "type": "ring opening"}, {"product": "OC1N=CCN1", "barrier": 195, "reaction_energy": -77, "error": 2, "type": "[1,3] shift of a group"}, {"product": "N=C/C=N\\CO", "barrier": 271, "reaction_energy": 0, "error": 9}]}

* * *

{"reactant": "C=C(C)c1c[pH][nH][pH]s1", "reactions_kj_mol": [{"product": "CC(C)=C1C=[PH+]N[P-]S1", "barrier": 172, "reaction_energy": 107, "error": 9, "type": "[1,5] hydrogen shift"}, {"product": "CC1=C2SPNPC2C1", "barrier": 187, "reaction_energy": 12, "error": 3, "type": "ring closure (ring of 4)"}]}

* * *

{"reactant": "OC=C=C1CBOC1", "reactions_kj_mol": [{"product": "C=C1COB/C1=C\\O", "barrier": 170, "reaction_energy": -86, "error": 2, "type": "[1,3] shift of a group"}, {"product": "O=C/C=C1/CBOC1", "barrier": 200, "reaction_energy": -107, "error": 2, "type": "[1,3] hydrogen shift"}, {"product": "O=C/C=C1\\CBOC1", "barrier": 260, "reaction_energy": -103, "error": 3, "type": "[1,3] hydrogen shift"}, {"product": "C#CC1=CBOC1.O", "barrier": 270, "reaction_energy": 22, "error": 2, "type": "loss of water"}, {"product": "C#CC1=COBC1.O", "barrier": 303, "reaction_energy": 37, "error": 2, "type": "loss of water"}, {"product": "COBCC#CC=O", "barrier": 328, "reaction_energy": 38, "error": 2}]}

* * *

{"reactant": "CC(CN)(ON)C(Cl)Cl", "reactions_kj_mol": [{"product": "C=C(CN)C(Cl)Cl.NO", "barrier": 276, "reaction_energy": 81, "error": 3}, {"product": "CC(=O)CN.NC(Cl)Cl", "barrier": 307, "reaction_energy": -126, "error": 9}, {"product": "C=N.CC(ON)C(Cl)Cl", "barrier": 434, "reaction_energy": 92, "error": 3}]}

* * *

{"reactant": "C[C@H]1[C@H]2CO[C@@]12CO", "reactions_kj_mol": [{"product": "C=CC(C)C(=O)CO", "barrier": 148, "reaction_energy": -147, "error": 9}, {"product": "C/C=C(\\CO)CC=O", "barrier": 264, "reaction_energy": -133, "error": 1}, {"product": "C=O.CC1C=C1CO", "barrier": 305, "reaction_energy": 134, "error": 1, "type": "retro-[2+2] cycloaddition"}]}

* * *

{"reactant": "C=C(NO)SN.ClC1(Br)C=CC1", "reactions_kj_mol": [{"product": "NS/C(C[C@@H]1C[C@@](Cl)(Br)C1)=N\\O", "barrier": 83, "reaction_energy": -171, "error": 4, "type": "addition"}, {"product": "NS/C(C[C@H]1CC[C@]1(Cl)Br)=N\\O", "barrier": 111, "reaction_energy": -172, "error": 4, "type": "addition"}]}

* * *

{"reactant": "O=NC1[C@H]2O[C@H]12", "reactions_kj_mol": [{"product": "O=C/C=C/N=O", "barrier": 75, "reaction_energy": -253, "error": 9}]}

* * *

{"reactant": "C/C=C(\\C)[C@]1(C)C[C@@H]1C", "reactions_kj_mol": [{"product": "C=C(C)C(C)/C(C)=C/C", "barrier": 279, "reaction_energy": -27, "error": 8}]}